Lowest calculated barriers found (gas phase, electronic energies; products apart; machine-learned potential, ±0.7 kcal/mol)

Reactant: O=C=NC#CSC#CO
Product: [O-]C1=NC#C[S+]=C=C1O
Barrier: 38 kcal/mol
Reaction energy: 22 kcal/mol

Reactant: O=C=NC#CSC#CO
Product: O=C=N/C=C1\SC1=C=O
Barrier: 41 kcal/mol
Reaction energy: -35 kcal/mol

Reactant: O=C=NC#CSC#CO
Product: O=C=NC#C[S+]=C=C[O-]
Barrier: 57 kcal/mol
Reaction energy: 12 kcal/mol

Reactant: C/C(Cl)=N\OC(C)(N)NO
Product: C/C(Cl)=N\O.C/C(N)=N\O
Barrier: 36 kcal/mol
Reaction energy: 6 kcal/mol

Reactant: C/C(Cl)=N\OC(C)(N)NO
Product: C/C(Cl)=N\O.CC(=N)NO
Barrier: 40 kcal/mol
Reaction energy: 12 kcal/mol

Reactant: C/C(Cl)=N\OC(C)(N)NO
Product: C/C(N)=N\O.CC(Cl)N=O
Barrier: 45 kcal/mol
Reaction energy: 22 kcal/mol

Reactant: CBC1(F)N/C1=N/N
Product: C[BH-]1C(F)=[NH+]/C1=N/N
Barrier: 13 kcal/mol
Reaction energy: -20 kcal/mol